Lowest calculated barriers found (gas phase, electronic energies; products apart; closed-shell steps only)

Reactant: C=C(C)/C=C(\C)C(C)O
Product: C=C(C=C(C)C)C(C)O
Barrier: 1.71 ± 0.02 eV
Reaction energy: -0.01 ± 0.02 eV

Reactant: C=C(C)/C=C(\C)C(C)O
Product: C=C/C(C)=C/C(=C)C.O
Barrier: 2.94 ± 0.02 eV
Reaction energy: 0.44 ± 0.02 eV

Reactant: C=C(C)/C=C(\C)C(C)O
Product: CC(C)=C[C@@]1(C)C[C@@H]1O
Barrier: 3.10 ± 0.02 eV
Reaction energy: 0.38 ± 0.02 eV

Reactant: C=C(C)/C=C(\C)C(C)O
Product: C=C(C)[C@@H]1C[C@@H]1[C@@H](C)O
Barrier: 3.13 ± 0.02 eV
Reaction energy: 0.37 ± 0.02 eV

Reactant: C=C(C)/C=C(\C)C(C)O
Product: C/C=C(C)/C=C(/C)CO
Barrier: 3.47 ± 0.09 eV
Reaction energy: 0.13 ± 0.02 eV

Reactant: C=C(C(=C)[C@@H](O)Cl)[C@@H](C)O
Product: C=C(C=O)C(=C)C(C)O.Cl
Barrier: 1.18 ± 0.03 eV
Reaction energy: 0.20 ± 0.03 eV

Reactant: C=C(C(=C)[C@@H](O)Cl)[C@@H](C)O
Product: C[C@@H](O)C1=C([C@@H](O)Cl)CC1
Barrier: 1.74 ± 0.03 eV
Reaction energy: 0.03 ± 0.03 eV

Reactant: C=C(C(=C)[C@@H](O)Cl)[C@@H](C)O
Product: C=C=C(C)C(O)Cl.CC=O
Barrier: 2.27 ± 0.03 eV
Reaction energy: 0.96 ± 0.03 eV

Reactant: C=C(C(=C)[C@@H](O)Cl)[C@@H](C)O
Product: C=C1[C@H](Cl)O[C@@]1(C)[C@@H](C)O
Barrier: 2.66 ± 0.03 eV
Reaction energy: 0.10 ± 0.03 eV

Reactant: C=C(C(=C)[C@@H](O)Cl)[C@@H](C)O
Product: C/C(=C1/C[C@@]1(C)O)[C@@H](O)Cl
Barrier: 2.69 ± 0.09 eV
Reaction energy: 0.53 ± 0.03 eV

Reactant: C=C(C(=C)[C@@H](O)Cl)[C@@H](C)O
Product: C=C1[C@@H](C)OC[C@@H]1[C@@H](O)Cl
Barrier: 2.76 ± 0.03 eV
Reaction energy: -0.48 ± 0.03 eV

Reactant: CC(Cl)=C1CC(=N)C1
Product: C=C=C1CC(=N)C1.Cl
Barrier: 2.98 ± 0.02 eV
Reaction energy: 1.46 ± 0.02 eV

Reactant: CC(Cl)=C1CC(=N)C1
Product: C/C(Cl)=C(\C)CC#N
Barrier: 3.52 ± 0.03 eV
Reaction energy: -0.95 ± 0.02 eV

Reactant: C=CC[C@@]1(C=C)C[C@@H]1C
Product: C=CCC(=CC)CC=C
Barrier: 1.56 ± 0.02 eV
Reaction energy: -0.24 ± 0.02 eV

Reactant: C=CC[C@@]1(C=C)C[C@@H]1C
Product: C=C=C(CC=C)C(C)C
Barrier: 2.73 ± 0.09 eV
Reaction energy: 0.15 ± 0.02 eV

Reactant: C=CC[C@@]1(C=C)C[C@@H]1C
Product: C=C/C=C(/C=C)CCC
Barrier: 2.77 ± 0.09 eV
Reaction energy: -0.61 ± 0.02 eV

Reactant: C=CC[C@@]1(C=C)C[C@@H]1C
Product: C=CCC/C(C=C)=C/C
Barrier: 2.83 ± 0.02 eV
Reaction energy: -0.38 ± 0.02 eV

Reactant: C=CC[C@@]1(C=C)C[C@@H]1C
Product: C=CC.C=CC1=C(C)C1
Barrier: 2.87 ± 0.02 eV
Reaction energy: 1.75 ± 0.02 eV

Reactant: C=CC[C@@]1(C=C)C[C@@H]1C
Product: C=C/C=C(\C=C)C(C)C
Barrier: 3.07 ± 0.09 eV
Reaction energy: -0.56 ± 0.02 eV